Lowest calculated barriers found (gas phase, no zero-point energy; reactants and products apart; closed-shell steps only)

reaction, barrier, reaction energy (kJ/mol)
C=C(CC)SC(C)NC -> C/C=N\C.CCC(C)=S | 139 ± 3 | 62 ± 3
C=C(CC)SC(C)NC -> C/C=N/C.C=C(S)CC | 161 ± 3 | 67 ± 3
C=C(CC)SC(C)NC -> C=C(CC)[NH+](C)C(C)[S-] | 235 ± 3 | 95 ± 3
C=C(CC)SC(C)NC -> CC[C@]1(C)S[C@@H](C)N1C | 276 ± 3 | -4 ± 3
C=C(CC)SC(C)NC -> C#CCC.CNC(C)S | 366 ± 3 | 155 ± 3
C#CCC(=O)O.C=P -> C#CCC(=O)OPC | 54 ± 2 | -139 ± 2
C#CCC(=O)O.C=P -> CPC=C=CC(=O)O | 58 ± 2 | -148 ± 2
C#CCC(=O)O.C=P -> O=C(O)C=C=CCP | 79 ± 2 | -125 ± 2
C#CCC(=O)O.C=P -> C#C/C=C(/O)OPC | 108 ± 2 | -57 ± 2
C#CCC(=O)O.C=P -> C#CCC(=O)OCP | 116 ± 2 | -56 ± 2
C#CCC(=O)O.C=P -> C=P/C=C/CC(=O)O | 124 ± 2 | -187 ± 2
C#CCC(=O)O.C=P -> C#C/C=C(/O)OCP | 157 ± 2 | 28 ± 2
O=C(Br)OC1(O)CCCC1 -> O=C(O)Br.O=C1CCCC1 | 64 ± 3 | 40 ± 3
O=C(Br)OC1(O)CCCC1 -> O=C(O)Br.OC1=CCCC1 | 128 ± 3 | 88 ± 3
O=C(Br)OC1(O)CCCC1 -> O.O=C(Br)OC1=CCCC1 | 327 ± 3 | 94 ± 3
O=C(Br)OC1(O)CCCC1 -> CCCCC(=O)OC(=O)Br | 358 ± 3 | 19 ± 3
CC1=CCC(=O)C(N)=C1 -> CC1=CC(=[NH2+])C([O-])=CC1 | 166 ± 3 | 75 ± 3
CC1=CCC(=O)C(N)=C1 -> CC1=CC(N)C(=O)C=C1 | 188 ± 3 | 38 ± 3
CC1=CCC(=O)C(N)=C1 -> C=C/C(C)=C\C(N)=C=O | 211 ± 3 | 171 ± 3
CC1=CCC(=O)C(N)=C1 -> CC1=CC[C@]2(O)C(=N)[C@H]12 | 213 ± 3 | 196 ± 3
CC1=CCC(=O)C(N)=C1 -> CC1=CC(=N)C(=O)CC1 | 372 ± 3 | 17 ± 3
CC1=CCC(=O)C(N)=C1 -> C/C(C=C=N)=C/C[C]O | 406 ± 3 | 385 ± 3
C=CCC(=O)CCC(=O)OC(C)=O -> CC(=O)OC1=CCC(=O)CC(C)O1 | 213 ± 2 | 25 ± 2
C=CCC(=O)CCC(=O)OC(C)=O -> C=CCC1=CCC(O)(OC(C)=O)O1 | 220 ± 2 | 29 ± 2
C=CCC(=O)CCC(=O)OC(C)=O -> CC(=O)OC(=O)C[C@H]1C(=O)C[C@@H]1C | 275 ± 9 | 4 ± 2
C=CCC(=O)CCC(=O)OC(C)=O -> C=C/C=C(\O)CCC(=O)OC(C)=O | 297 ± 2 | 30 ± 2
C=CCC(=O)CCC(=O)OC(C)=O -> CC(=O)OC(=O)CCC1C=CCO1 | 309 ± 9 | 26 ± 2
C=CCC(=O)CCC(=O)OC(C)=O -> C=CCC(=O)CCC(=O)OC(=C)O | 327 ± 2 | 90 ± 2
C#C.NN -> N.[C-]1=C[NH2+]1 | 327 ± 1 | 81 ± 1